Calculated reactions (electronic energies, gas phase; relative to separate molecules; machine-learned potential, ±3 kJ/mol)

reactant: N#CCC1CC[CH:1]=[CH:2]1.[PH3:3]
product: N#CC[C@H]1CC[C@@H:1]([PH2:3])[CH2:2]1
bonds: broken P3–H4; formed C1–P3, C2–H4
barrier: 189 kJ/mol

reactant: N#CCC1CC[CH:1]=[CH:2]1.[PH3:3]
product: N#CC[C@@H]1CC[CH2:1][C@H:2]1[PH2:3]
bonds: broken P3–H4; formed C1–H4, C2–P3
barrier: 192 kJ/mol

reactant: N#CCC1CC[CH:1]=[CH:2]1.[PH3:3]
product: N#CC[C@@H]1CC[CH2:1][C@@H:2]1[PH2:3]
bonds: broken P3–H4; formed C1–H4, C2–P3
barrier: 202 kJ/mol

reactant: C1=CC(C[C:1]#[N:2])CC1.[PH3:3]
product: C1=CC(C[C:1](=[NH:2])[PH2:3])CC1
bonds: broken P3–H4; formed C1–P3, N2–H4
barrier: 228 kJ/mol

reactant: CC1(CF)CCC(=[S:1])[NH:2]C1
product: CC1(CF)CCC([SH:1])=[N:2]C1
bonds: broken N2–H3; formed S1–H3
barrier: 148 kJ/mol

reactant: CC1(CF)CNC(=[S:2])[CH2:1]C1
product: CC1(CF)CNC([SH:2])=[CH:1]C1
bonds: broken C1–H3; formed S2–H3
barrier: 239 kJ/mol

reactant: FCC1([CH3:1])CC[C:2](=[S:3])NC1
product: FC[C@]12CC[C@:2]([SH:3])(NC1)[CH2:1]2
bonds: broken C1–H4; formed C1–C2, S3–H4
barrier: 318 kJ/mol

reactant: S=C1CC[C:2]([CH3:1])([CH2:3][F:4])CN1
product: S=C1CC[C:2]([CH2:3][CH3:1])([F:4])CN1
bonds: broken C1–C2, C3–F4; formed C1–C3, C2–F4
barrier: 354 kJ/mol

reactant: C[C:1]1(CF)CCC(=S)[NH:2][CH2:3]1
product: C[CH:1](CF)CCC(=S)[N:2]=[CH2:3]
bonds: broken C1–C3, N2–H4; formed C1–H4
barrier: 475 kJ/mol

reactant: C(=[O:3])[OH:4].Cc1ccc(C2CC[CH:1]=[CH:2]2)cc1
product: Cc1ccc([C@@H]2CC[CH2:1][C@H:2]2[O:3]C=[O:4])cc1
bonds: broken O4–H5; formed C1–H5, C2–O3
barrier: 153 kJ/mol